[1,5] shift of a group: 12 computed examples (electronic energies, gas phase; closed-shell steps only)

barrier in kcal/mol
C#C/C(C)=C(OBr)/C(C)=C\Cl | CC(=C=CBr)C(=O)/C(C)=C\Cl | 11.1 ± 2.2
C/C(C(=N)P)=C1/CN1 | CC1=C(P)NCC1=N | 27.4 ± 0.6
C=C1/C(=C\SBr)C1C | CC1C(C=S)=C1CBr | 45.8 ± 2.1
COC1=C(C)N=NC1(C)C | COc1c(C)nn(C)c1C | 46.4 ± 0.7
C#C/C(N=C)=N\C(=C=O)C#N | C=NC(=C=CC#N)N=C=C=O | 49.1 ± 0.8
C=CC(C)=C=NC(C)F | C/C(C#N)=C/CC(C)F | 50.8 ± 2.1
COC/C(=C/C(C)=N/N)OC | COCC(=O)/C=C(/C)N(C)N | 53.9 ± 0.8
C[C@@H]1CC=CC2=[S+]C=C[C@@H]21 | C[C@@H]1CC=CC2=C[C@@H]1C=[S+]2 | 54.2 ± 0.7
C=C(O)/C(C=O)=C/CC | C=C/C(=C\OC)C(=C)O | 75.0 ± 0.4
CC=C=C(O)/C(=C/C)[SiH2]CO | C#C/C(O)=C(/[SiH2]CO)C(C)C | 77.2 ± 0.8
CC#CC1=C(CC)CCC1=O | C=C1CCC(=O)C1=C=C(C)C | 77.6 ± 2.0
C=C1CC=C(CF)C1=C | C=C/C(CF)=C1/CC1=C | 86.4 ± 0.7